Easiest reactions found, calculated (gas phase, no zero-point energy; reactants and products apart; ±2 kJ/mol)

**BC(C)CF.NNC1CC1**

| product | barrier (kJ/mol) | reaction energy (kJ/mol) | kind |
|---|---|---|---|
| C=C.CC([BH2-]/C=[NH+]/N)CF | 111 | -23 |  |

**CC1(Cl)C=COC1**

| product | barrier (kJ/mol) | reaction energy (kJ/mol) | kind |
|---|---|---|---|
| Cc1ccoc1.Cl | 124 | 5 | loss of hydrogen chloride |
| C[C@@H]1C=CO[C@@H]1Cl | 233 | 4 |  |
| C/C(=C/C=O)CCl | 263 | 6 |  |